Isomers by computed energy, kJ/mol (electronic energies, gas phase; best shapes found; from a machine-learned potential)

isomer,energy
CC[C@H]1OCC[C@H]1C,0
CC/C=C(/C)CCO,42 ± 1
C/C=C/C(C)CCO,44 ± 1

isomer,energy
CC#CC(=O)CCC(=O)O,0
CC#CC1=CCC(O)(O)O1,74 ± 2
C=C=C=C(O)CCC(=O)O,78 ± 2
CC#CC(=O)CC=C(O)O,113 ± 2
CC#CC1(O)CC=C(O)O1,113 ± 2

isomer,energy
CC#CC(=O)C1(C)CP1Br,0
C=C(CPBr)C(=O)C#CC,20 ± 3
C=C=C=C(O)C1(C)CP1Br,88 ± 3

isomer,energy
S=C1COC(CBr)S1,0
SC1=COC(CBr)S1,35 ± 2
OCC(=S)S/C=C/Br,58 ± 2
S=CCOC(=S)CBr,65 ± 2
S[C@]12CO[C@H](S1)[C@H]2Br,65 ± 2
S=C(S)CO/C=C/Br,94 ± 2
S=C=COC(S)CBr,147 ± 2